Isomers by computed energy, kcal/mol (gas phase, no zero-point energy; best shapes found; from a machine-learned potential, ±0.5 kcal/mol)

SC1CP1 ≈ PCC=S ≈ PC1CS1 < P/C=C/S ≈ P=CCS
0, 0, 0, 2, 2

C[C@@]1(O)CC[C@@H](N=O)O1 < C[C@@]1(CO)C[C@@H](N=O)O1 < C[C@@]1(CO)[CH-][C@@H](N=O)[OH+]1
0, 25, 107